Substituent effects on [R]C(O)(CCN)OC (loss of water), computed (electronic energies, gas phase; products apart; closed-shell steps only; lowest routes found; from a machine-learned potential, ±0.7 kcal/mol)

R = allyl: C=CCC(O)(CCN)OC → C=CC/C(=C/CN)OC.O

barrier, reaction energy (kcal/mol)
allyl: 69.0, +22.1
acetyl: 76.2, +21.0
ethyl: 78.8, +21.9
difluoromethyl: 75.7, +20.9
H: 67.4, +18.3